Calculated reactions (gas phase, no zero-point energy; closed-shell steps only; from a machine-learned potential)

{"reactant": "CC1C/C1=N/C#CO", "reactions_kcal_mol": [{"product": "C=C1N=C=C(O)C1C", "barrier": 45.4, "error": 2.2, "type": "[1,5] shift of a group"}, {"product": "C=CCC#[N+]/[C-]=C\\O", "barrier": 54.2, "error": 0.6}, {"product": "CC1CC1=[N+]=C=C[O-]", "barrier": 56.9, "error": 0.6, "type": "[1,2] hydrogen shift"}, {"product": "C=CC/C=N\\C#CO", "barrier": 67.9, "error": 0.6}, {"product": "C=C(C)/C=N\\C#CO", "barrier": 72.7, "error": 0.6}, {"product": "CC1C=C1N=C=CO", "barrier": 82.3, "error": 0.6, "type": "[1,5] hydrogen shift"}, {"product": "CC(O)=C=NC1=CC1", "barrier": 86.8, "error": 0.6, "type": "[1,5] shift of a group"}]}

---

{"reactant": "C/C=N/C(=C\\N)C(O)Br", "reactions_kcal_mol": [{"product": "Br.C/C=N/C(C=O)=C\\N", "barrier": 10.3, "error": 0.7, "type": "loss of hydrogen bromide"}, {"product": "CC/N=C(\\C=N)C(O)Br", "barrier": 39.7, "error": 0.7, "type": "[1,5] hydrogen shift"}, {"product": "C=CN/C(=C\\N)C(O)Br", "barrier": 71.4, "error": 0.7, "type": "[1,3] hydrogen shift"}]}

---

{"reactant": "CNC(C)(F)CCO", "reactions_kcal_mol": [{"product": "C/N=C(\\C)CCO.F", "barrier": 38.8, "error": 0.6, "type": "loss of hydrogen fluoride"}, {"product": "C/N=C(/C)CCO.F", "barrier": 41.2, "error": 0.6, "type": "loss of hydrogen fluoride"}, {"product": "C=CC(C)(F)NC.O", "barrier": 72.5, "error": 0.6, "type": "loss of water"}, {"product": "C=C(F)CCO.CN", "barrier": 76.2, "error": 0.6, "type": "loss of methylamine"}, {"product": "C=O.CNC(C)(C)F", "barrier": 100.2, "error": 0.6, "type": "loss of formaldehyde"}, {"product": "C/N=C(/C)F.CCO", "barrier": 104.3, "error": 0.6, "type": "loss of ethanol"}]}

---

{"reactant": "C/C=C(/CC)NCCO", "reactions_kcal_mol": [{"product": "CCC1(CC)NCCO1", "barrier": 47.7, "error": 0.6}, {"product": "C=CO.CCC(=N)CC", "barrier": 59.7, "error": 0.7}]}

---

{"reactant": "C=C(O)C(=O)C(C)(O)CN", "reactions_kcal_mol": [{"product": "C[C@](O)(CN)[C@]1(O)CC1=O", "barrier": 43.7, "error": 0.7}, {"product": "C/C(O)=C/N.C=C(O)C=O", "barrier": 56.3, "error": 0.7}, {"product": "C[C@]1(O)CN[C@](C)(O)C1=O", "barrier": 61.3, "error": 0.7}, {"product": "C=C(O)C=O.CC(=O)CN", "barrier": 96.2, "error": 0.7}, {"product": "C=C=O.CC(O)(C=O)CN", "barrier": 102.5, "error": 0.7, "type": "loss of ketene"}]}

---

{"reactant": "CB(C)C(C)(O/N=C/N)SN", "reactions_kcal_mol": [{"product": "CSC(C)(O/N=C/N)B(C)N", "barrier": 76.9, "error": 0.8}]}

---

{"reactant": "CC(=O)[NH+](CO)C(C)=O", "reactions_kcal_mol": [{"product": "CC(=O)O/C(C)=[NH+]\\CO", "barrier": 13.1, "error": 0.6, "type": "[1,3] shift of a group"}, {"product": "C=O.CC(=O)/[NH+]=C(/C)O", "barrier": 14.9, "error": 0.6, "type": "loss of formaldehyde"}, {"product": "CC(=O)/[N+](CO)=C(\\C)O", "barrier": 31.3, "error": 0.6}, {"product": "C=[N+](C(C)=O)C(C)=O.O", "barrier": 32.3, "error": 0.6, "type": "loss of water"}]}

---

{"reactant": "C=C=CN(N)C(N)(F)CC", "reactions_kcal_mol": [{"product": "C=C=CN(N)C(=N)CC.F", "barrier": 25.6, "error": 0.7, "type": "loss of hydrogen fluoride"}, {"product": "C=C/C=N\\N.CCC(=N)F", "barrier": 42.0, "error": 0.7}]}